Calculated reactions, lowest barriers found (gas phase, no zero-point energy; reactants and products apart; closed-shell steps only; ±0.6 kcal/mol)

From BC.N#Cc1ccc[nH]1

| product | barrier (kcal/mol) | reaction energy (kcal/mol) | kind |
|---|---|---|---|
| CBn1cccc1C#N.[H][H] | 16.8 | -23.6 |  |
| CBC1(C#N)C=CCN1 | 32.3 | -1.1 | addition |
| CB[C@H]1C=C[C@H](C#N)N1 | 36.2 | 0.1 | addition |
| CBC1C=CNC1=C=N | 49.0 | 20.6 | addition |

From C=P(C)(C)C.Oc1ccc[nH]1

| product | barrier (kcal/mol) | reaction energy (kcal/mol) | kind |
|---|---|---|---|
| CP(C)(C)(C)Oc1ccc[nH]1 | 46.3 | -27.4 |  |

From O=[N+]([O-])O.c1cc[nH]c1

| product | barrier (kcal/mol) | reaction energy (kcal/mol) | kind |
|---|---|---|---|
| O=[N+]([O-])OC1CC=CN1 | 22.6 | 3.4 | addition |
| ON1O[C@@H]2C=CN[C@@H]2O1 | 36.3 | 10.4 | [3+2] cycloaddition |

From C=[N+](C)[O-].N#CCc1ccc[nH]1

| product | barrier (kcal/mol) | reaction energy (kcal/mol) | kind |
|---|---|---|---|
| C=C=NCN(C)Oc1ccc[nH]1 | 79.9 | 16.7 |  |